Calculated reaction path (gas phase, electronic energies; from a machine-learned potential, ±3 kJ/mol)

CCCOCC(C)CF → C=C(C)COCCC.F (loss of hydrogen fluoride)

Reactant (Å):
C -0.17 3.16 -1.97
C 0.15 1.75 -1.50
C -0.09 1.61 -0.01
O 0.26 0.34 0.51
C -0.69 -0.67 0.22
C -0.24 -1.96 0.86
C -0.11 -1.83 2.38
C 1.08 -2.43 0.29
F 0.95 -2.66 -1.08
H 0.00 3.27 -3.04
H 0.45 3.89 -1.45
H -1.21 3.42 -1.77
H -0.47 1.03 -2.05
H 1.19 1.50 -1.71
H 0.53 2.33 0.53
H -1.14 1.82 0.23
H -1.67 -0.38 0.61
H -0.78 -0.81 -0.86
H -0.99 -2.72 0.63
H -1.05 -1.49 2.81
H 0.14 -2.79 2.83
H 0.65 -1.10 2.64
H 1.39 -3.37 0.74
H 1.85 -1.68 0.42

Transition state (Å), 265 kJ/mol above it:
C -0.11 3.47 -1.67
C 0.24 2.03 -1.32
C -0.02 1.74 0.15
O 0.40 0.45 0.56
C -0.46 -0.58 0.13
C -0.02 -1.86 0.78
C -0.18 -1.97 2.27
C 0.98 -2.60 0.13
F -0.26 -3.91 -0.57
H 0.07 3.68 -2.72
H 0.48 4.16 -1.08
H -1.16 3.67 -1.47
H -0.35 1.35 -1.94
H 1.29 1.83 -1.53
H 0.55 2.44 0.76
H -1.08 1.88 0.38
H -1.49 -0.35 0.42
H -0.43 -0.69 -0.96
H -0.59 -2.86 0.18
H -1.22 -1.82 2.56
H 0.14 -2.94 2.64
H 0.41 -1.20 2.77
H 1.55 -3.35 0.65
H 1.32 -2.33 -0.86

Product (Å), at +30 kJ/mol:
C -0.36 3.53 -1.50
C 0.21 2.15 -1.21
C -0.06 1.74 0.23
O 0.56 0.53 0.61
C -0.00 -0.61 -0.01
C 0.47 -1.83 0.72
C 0.21 -1.87 2.19
C 1.07 -2.83 0.06
F -1.97 -3.42 -0.24
H -0.18 3.82 -2.54
H 0.10 4.28 -0.86
H -1.43 3.56 -1.33
H -0.23 1.42 -1.90
H 1.29 2.14 -1.38
H 0.33 2.50 0.90
H -1.15 1.67 0.39
H -1.10 -0.55 0.04
H 0.28 -0.67 -1.07
H -1.07 -3.23 -0.09
H -0.86 -1.78 2.38
H 0.56 -2.79 2.63
H 0.70 -1.02 2.67
H 1.39 -3.73 0.57
H 1.27 -2.76 -1.01

Bond lengths, start to saddle to product (Å; atoms in order): C6-H19 1.09, 1.30, 2.23; C8-F9 1.39, 1.94, 3.11; F9-H19 2.58, 1.34, 0.93